Calculated start, saddle point and product (gas phase, electronic energies; ±0.03 eV)

CCC1(C)OC(C)=C1N → CC/C(C)=C(/N)C(C)=O (ring opening)

Reactant (Å):
C -1.464 -2.183 -0.752
C -1.237 -0.999 0.180
C -0.234 0.010 -0.339
C -0.532 0.570 -1.708
O 1.129 -0.586 -0.325
C 1.480 0.382 0.613
C 2.840 0.463 1.177
C 0.296 1.002 0.685
N -0.200 2.107 1.399
H -2.086 -2.936 -0.271
H -0.513 -2.644 -1.013
H -1.961 -1.883 -1.673
H -0.872 -1.350 1.146
H -2.180 -0.476 0.362
H 0.275 1.234 -2.013
H -0.632 -0.221 -2.447
H -1.465 1.137 -1.681
H 2.880 1.272 1.903
H 3.106 -0.472 1.669
H 3.570 0.651 0.391
H -1.010 1.872 1.956
H -0.453 2.872 0.789

Transition state (Å), 1.18 eV above it:
C -1.349 -2.173 -0.773
C -1.164 -1.043 0.230
C -0.466 0.170 -0.317
C -1.054 0.752 -1.559
O 1.338 -0.803 -0.321
C 1.519 0.154 0.552
C 2.737 0.204 1.403
C 0.418 0.966 0.513
N 0.248 2.292 0.960
H -1.875 -3.007 -0.312
H -0.377 -2.518 -1.115
H -1.930 -1.856 -1.639
H -0.630 -1.391 1.112
H -2.149 -0.690 0.564
H -0.774 1.796 -1.683
H -0.651 0.189 -2.403
H -2.140 0.648 -1.593
H 2.681 1.045 2.092
H 2.814 -0.724 1.968
H 3.634 0.295 0.792
H -0.692 2.517 1.242
H 0.600 3.001 0.335

Product (Å), at -0.97 eV:
C -0.927 -1.982 -1.517
C -1.151 -1.291 -0.173
C -0.713 0.147 -0.200
C -1.716 1.115 -0.764
O 1.606 -1.464 0.551
C 1.504 -0.293 0.867
C 2.452 0.319 1.872
C 0.467 0.601 0.279
N 0.752 1.979 0.403
H -1.327 -2.995 -1.502
H 0.139 -2.036 -1.729
H -1.414 -1.440 -2.328
H -0.630 -1.846 0.601
H -2.218 -1.306 0.065
H -1.254 1.863 -1.412
H -2.458 0.586 -1.358
H -2.249 1.647 0.028
H 1.922 0.961 2.572
H 2.975 -0.480 2.386
H 3.188 0.940 1.357
H 0.095 2.567 -0.084
H 1.692 2.227 0.133

Bond lengths, start to saddle to product (Å; atoms in order): C3–O5 1.49, 2.05, 2.92